Calculated relative energies of isomers, kJ/mol (electronic energies, gas phase; best shapes found)

C[C@@H]1CC[C@]2(C[C@H]2C)OC1  0
C[C@@H]1C[C@@]12OC[C@H](C)[C@@H]2C  22 ± 2
C=CC/C(=C\C)OCCC  56 ± 2
C=C[C@@]1(OCCC)C[C@H]1C  93 ± 2

---

C=C(C(CC)OC)C(C)(C)O  0
C=C(C(C)OC)C(C)(C)OC  48 ± 2
C/C=C(\COC)C(C)(C)OC  58 ± 2

---

CC#CN1CNC1=S  0
C=[NH+]/C([S-])=N/C#CC  51 ± 2
CC#CN1CN=C1S  62 ± 2
C=C=C1N2CNC12S  175 ± 2
CC#C[N-]CNC#[S+]  177 ± 9

---

CN1CC(=O)NC1C#N  0
CN1CC(O)=NC1C#N  37 ± 3
CN1C=C(O)NC1C#N  114 ± 3
C=NCC(=O)NC=C=N  137 ± 3
C[NH+]1CC([O-])=NC1C#N  138 ± 3

---

CC1=C2CSC2=CNC1  0
C=C(C)C1=C(C=N)SC1  11 ± 3
C=C(C)C(=C)C(=S)C=N  36 ± 3
CC(C)=C1CSC1=C=N  61 ± 3
CC(C)=C1C=[S+][C-]1C=N  144 ± 9

---

O=C1OC[C@H](F)[C@@H]1O  0
O=C1OCOCC1F  47 ± 2
O=C1[C@H](O)OC[C@@H]1F  78 ± 2
O[C@@]12O[C@@H]1OC[C@@H]2F  141 ± 2